Loss of methylamine, calculated reaction energy and barrier (electronic energies, gas phase; products apart; closed-shell steps only; ±0.03 eV)

reaction energy, barrier in eV
CNC(C)C(=N)OC | C=CC(=N)OC.CN | 0.92 | 3.03
CNC(O)NP(C)CO | CN.CP(CO)NC=O | -0.13 | 1.42
NC1(CO)CNOCO1 | CN.N=C(CO)OC=O | -1.00 | 3.59
C=NC(=O)/C(C)=C(\O)CN | C=NC(=O)C(C)=C=O.CN | 0.90 | 4.26
CNN(C)CON | C=NCON.CN | -0.13 | 2.89
C/C=C(\C)C(NC)OC | C=C/C(C)=C\OC.CN | 0.85 | 3.47
CNC/C=C(\C)O | C=CC(C)=O.CN | 0.27 | 2.42
CC/C(C)=C(/N)NCNC | C=N/C(N)=C(/C)CC.CN | 0.83 | 2.33